Isomers, calculated energies in kcal/mol (gas phase, electronic energies; best shapes found; machine-learned potential, ±0.6 kcal/mol)

| isomer | energy |
|---|---|
| O=CNCC=C=S | 0.0 |
| S=CC1CN[C]O1 | 28.8 |
| S=C1[C@@H]2CN[C@H]1O2 | 30.4 |
| S[C@]12[C@@H]3CN1[C@H]2O3 | 59.1 |
| C=[NH+]C1OC=C1[S-] | 65.5 |

| isomer | energy |
|---|---|
| O=C1CS/C1=C/S | 0.0 |
| OC1=C(C=S)SC1 | 6.6 |
| C=C(O)C(=S)C=S | 12.4 |

| isomer | energy |
|---|---|
| O=C1CC[Si-]=[O+]C1 | 0.0 |
| O=C1CO[Si@@H]2C[C@H]12 | 3.1 |
| OC1=CC[Si-]=[O+]C1 | 7.4 |
| OC1=CO[Si@@H]2C[C@H]12 | 17.6 |
| O=CCO[SiH]1C=C1 | 25.9 |

| isomer | energy |
|---|---|
| C=CC(C)(N)N/N=C(/N)CN | 0.0 |
| C[C@H]1N(/N=C(/N)CN)[C@]1(C)N | 5.4 |
| C=C[C@@](C)(N)/N=N/[C@H](N)CN | 7.0 |

| isomer | energy |
|---|---|
| C/C=C\C(=C\N)OC | 0.0 |
| C=CC/C(=C/N)OC | 4.1 |
| C=C[C@@H]1[C@@H](N)[C@H]1OC | 17.2 |
| C=C[C-]1[C@@H]([NH3+])[C@H]1OC | 70.9 |

| isomer | energy |
|---|---|
| CC1=NC(C(N)=O)CN1 | 0.0 |
| CNC1(C)N=CC(=N)O1 | 26.0 |
| CNC(C)=[N+]=C=C(N)[O-] | 56.8 |
| C/N=C(/C)N=C=C(N)O | 67.9 |
| C=C(N=C=C(N)O)NC | 73.0 |

| isomer | energy |
|---|---|
| CC1(CO)CNCC=N1 | 0.0 |
| CC(C)(CO)/N=C/C=N | 6.5 |
| N[C@@H]1CN2C[C@]2(CO)C1 | 15.4 |
| C/C(=C\O)CNCC=N | 16.5 |
| CC1(CO)CN1CC=N | 26.3 |
| [CH2-]/[N+](CC=N)=C(/C)CO | 53.2 |

| isomer | energy |
|---|---|
| C=C1CBNC1(C)N | 0.0 |
| C=C1CBC(C)(N)N1 | 39.3 |
| CC(=N)C1(N)CBC1 | 51.9 |
| C=C(N)C1(N)CBC1 | 54.0 |
| CC1(N)NC12CBC2 | 67.4 |

| isomer | energy |
|---|---|
| NC1COC=CN1 | 0.0 |
| N=CCO/C=C\N | 15.9 |
| NC1=[NH+][CH-]COC1 | 34.9 |

| isomer | energy |
|---|---|
| CS/C(=N\C[SiH2]C(C)=O)ON | 0.0 |
| C=C(O)[SiH2]C/N=C(/ON)SC | 4.6 |
| C=C1OC(ON)(SC)NC[SiH2]1 | 6.2 |
| C=NC(CC(O)=[SiH2])(ON)SC | 42.9 |